Easiest reactions found, calculated (electronic energies, gas phase; machine-learned potential)

# CC1=CCOC1=S

| product | barrier (kcal/mol) | reaction energy (kcal/mol) |
|---|---|---|
| C=CC1(C)SC1=O | 54.4 ± 2.1 | +18.1 ± 0.5 |
| CC(=C=S)CC=O | 55.5 ± 0.5 | +23.4 ± 0.5 |
| Cc1ccoc1S | 76.2 ± 0.5 | +2.7 ± 0.5 |